Calculated reactions (gas phase, no zero-point energy; reactants and products apart; closed-shell steps only)

reactant: F[C@H]1[Si@H]2O[CH2:1][O:2][C@:3]1(Cl)[S:4]2
product: F[C@@H]([Si@@H]([O+]=[CH2:1])[S-:4])[C:3](Cl)=[O:2]
bonds: broken C1–O2, C3–S4
barrier: 23 ± 1 kcal/mol
reaction energy: 16 ± 1 kcal/mol

reactant: Cl[C@]12OCO[Si@H:3]([C@@H:2]1[F:1])[S:4]2
product: Cl[C@]12OCO[Si@H:3]([F:1])[C@H:2]1[S:4]2
bonds: broken F1–C2, Si3–S4; formed F1–Si3, C2–S4
barrier: 44 ± 1 kcal/mol
reaction energy: -40 ± 1 kcal/mol

reactant: F[C@H:1]1[Si@H:2]2OCO[C@:3]1([Cl:4])S2
product: F[C@@H:1]([C@:3]12OCO[Si@H:2]1S2)[Cl:4]
bonds: broken C1–Si2, C3–Cl4; formed C1–Cl4, Si2–C3
barrier: 63 ± 1 kcal/mol
reaction energy: 8 ± 1 kcal/mol

reactant: CCNC=[NH:5].C[N:2](C=[CH2:1])[CH2:3][OH:4]
product: C/[N:2]=C/[CH3:1].CCNC=[NH:5].[CH2:3]=[O:4]
bonds: broken N2–C3, O4–H6, N5–H7; formed C1–H7, H6–N5
barrier: 32 ± 1 kcal/mol
reaction energy: 15 ± 1 kcal/mol

reactant: C/[N:1]=C\[CH:2](N)[CH2:3][OH:4]
product: C[NH:1]/C=[CH:2]/N.[CH2:3]=[O:4]
bonds: broken C2–C3, O4–H5; formed N1–H5
barrier: 44 ± 1 kcal/mol
reaction energy: 22 ± 1 kcal/mol

reactant: C/N=C\[CH:1](N)[CH2:2][OH:3]
product: C/N=C\[C:1](N)=[CH2:2].[OH2:3]
bonds: broken C1–H4, C2–O3; formed O3–H4
barrier: 75 ± 1 kcal/mol
reaction energy: 8 ± 1 kcal/mol

reactant: C/[N:1]=[CH:2]\C(CO)[NH2:3]
product: C[NH:1][C@H:2]1[C@H](CO)[NH:3]1
bonds: broken N3–H4; formed N1–H4, C2–N3
barrier: 75 ± 1 kcal/mol
reaction energy: 14 ± 1 kcal/mol

reactant: C/N=C\C([NH2:1])[CH2:2]O
product: C/N=C\C([NH3+:1])[CH-:2]O
bonds: broken C2–H3; formed N1–H3
barrier: 77 ± 1 kcal/mol
reaction energy: 74 ± 1 kcal/mol

reactant: C/N=C\[CH:1](N)[CH2:2][OH:3]
product: C/N=C\[CH2:1]N.[CH2:2]=[O:3]
bonds: broken C1–C2, O3–H4; formed C1–H4
barrier: 93 ± 1 kcal/mol
reaction energy: 23 ± 1 kcal/mol

reactant: [C-]#[N+]C[C:2](C=O)([OH:1])[Cl:3]
product: [C-]#[N+]C[C:2](C=O)=[O:1].[ClH:3]
bonds: broken O1–H4, C2–Cl3; formed Cl3–H4
barrier: 43 ± 1 kcal/mol
reaction energy: 14 ± 1 kcal/mol

reactant: [C-]#[N+][CH2:3][C:1](O)(C=O)[Cl:2]
product: [C-]#[N+]/[CH:3]=[C:1](/O)C=O.[ClH:2]
bonds: broken C1–Cl2, C3–H4; formed Cl2–H4
barrier: 47 ± 1 kcal/mol
reaction energy: 12 ± 1 kcal/mol

reactant: O=CC(Cl)(C[N+]#[C-:2])[OH:1]
product: O=CC1(Cl)CN=[CH:2][O:1]1
bonds: broken O1–H3; formed O1–C2, C2–H3
barrier: 54 ± 1 kcal/mol
reaction energy: -16 ± 1 kcal/mol

reactant: [C-]#[N+][CH2:3][C:2](Cl)(C=O)[OH:1]
product: [C-]#[N+]/[CH:3]=[C:2](/Cl)C=O.[OH2:1]
bonds: broken O1–C2, C3–H4; formed O1–H4
barrier: 75 ± 1 kcal/mol
reaction energy: 18 ± 1 kcal/mol

reactant: [C-]#[N+]CC(O)(Cl)[CH:2]=[O:1]
product: [C-]#[N+]CC(O)(Cl)[C:2][OH:1]
bonds: broken C2–H3; formed O1–H3
barrier: 83 ± 1 kcal/mol
reaction energy: 50 ± 1 kcal/mol

reactant: C[NH:1]C1=CCC(O)CC[NH:2]1
product: C[N-:1]C1=CCC(O)CC[NH2+:2]1
bonds: broken N1–H3; formed N2–H3
barrier: 48 ± 1 kcal/mol
reaction energy: 36 ± 1 kcal/mol

reactant: CN[C:1]1=[CH:2]CC([OH:3])CCN1
product: CN[C@H:1]1NCC[C@H]2C[C@@H:2]1[O:3]2
bonds: broken O3–H4; formed C1–H4, C2–O3
barrier: 85 ± 1 kcal/mol
reaction energy: 15 ± 1 kcal/mol

reactant: CNC1=C[CH2:1][CH:2]([OH:3])CCN1
product: CN/C(=C/[CH3:1])NCC[CH:2]=[O:3]
bonds: broken C1–C2, O3–H4; formed C1–H4
barrier: 86 ± 1 kcal/mol
reaction energy: 9 ± 1 kcal/mol

reactant: CNC1=CC[CH:1]([OH:2])[CH2:3]CN1
product: CN/C(=C/C[CH:1]=[O:2])NC[CH3:3]
bonds: broken C1–C3, O2–H4; formed C3–H4
barrier: 90 ± 1 kcal/mol
reaction energy: 9 ± 1 kcal/mol

reactant: F[C@@H]1OP2C[BH:1][C@@H:2](P1)[CH2:3]O2
product: FC1OP(C[BH2:1])O[CH:3]=[CH:2]P1
bonds: broken B1–C2, C3–H4; formed B1–H4
barrier: 30 ± 1 kcal/mol
reaction energy: 24 ± 1 kcal/mol

reactant: B1CP2OC[C@@H]1[PH:3][C@H:2]([F:1])O2
product: B1CP2OCC1[P:3]=[CH:2]O2.[FH:1]
bonds: broken F1–C2, P3–H4; formed F1–H4
barrier: 48 ± 1 kcal/mol
reaction energy: 5 ± 1 kcal/mol

reactant: B1CP2OC[C@@H:3]1[PH:4][C@H:2]([F:1])O2
product: B1CP2OC[C@@H:3]1[C@H:2]([PH:4][F:1])O2
bonds: broken F1–C2, C3–P4; formed F1–P4, C2–C3
barrier: 48 ± 1 kcal/mol
reaction energy: -12 ± 1 kcal/mol

reactant: F[C@@H]1[O:1]P2C[BH:2][C@H](CO2)[PH:3]1
product: FC1[OH+:1]P2C[BH-:2]3C(CO2)[P:3]13
bonds: broken P3–H4; formed O1–H4, B2–P3
barrier: 58 ± 1 kcal/mol
reaction energy: 39 ± 1 kcal/mol

reactant: F[C@H:1]1P[C@H]2CO[P:3](C[BH:4]2)[O:2]1
product: F[C:1](PC1C[O+]=[PH:3]2C[BH-:4]12)=[O:2]
bonds: broken C1–H5, O2–P3; formed P3–B4, P3–H5
barrier: 76 ± 1 kcal/mol
reaction energy: 13 ± 1 kcal/mol

reactant: CC(C)(C)[C:1](CO)([CH3:2])[OH:3]
product: CC(C)(C)[C:1](CO)=[CH2:2].[OH2:3]
bonds: broken C1–O3, C2–H4; formed O3–H4
barrier: 64 ± 1 kcal/mol
reaction energy: 16 ± 1 kcal/mol

reactant: CC(C)(C)[C:1](C)([OH:2])[CH2:3]O
product: CC(C)(C)/[C:1](C)=[CH:3]/O.[OH2:2]
bonds: broken C1–O2, C3–H4; formed O2–H4
barrier: 70 ± 1 kcal/mol
reaction energy: 11 ± 1 kcal/mol

reactant: CC(C)(C)[C:1](C)([OH:2])[CH2:3]O
product: CC(C)(C)[C:1](C)=[O:2].O[CH3:3]
bonds: broken C1–C3, O2–H4; formed C3–H4
barrier: 83 ± 1 kcal/mol
reaction energy: 11 ± 1 kcal/mol

reactant: CC(C)(C)[C:1](CO)([CH3:2])[OH:3]
product: CC(C)(C)[C:1](CO)=[O:3].[CH4:2]
bonds: broken C1–C2, O3–H4; formed C2–H4
barrier: 86 ± 1 kcal/mol
reaction energy: 5 ± 1 kcal/mol

reactant: CC(C)(C)[C:1](C)(O)[CH2:2][OH:3]
product: CC(C)(C)[CH:1](C)O.[CH2:2]=[O:3]
bonds: broken C1–C2, O3–H4; formed C1–H4
barrier: 93 ± 1 kcal/mol
reaction energy: 20 ± 1 kcal/mol

reactant: C[C:1](C)(C)[C:2](O)(CO)[CH3:3]
product: C[CH:1](C)C.OC[C:2](O)=[CH2:3]
bonds: broken C1–C2, C3–H4; formed C1–H4
barrier: 110 ± 1 kcal/mol
reaction energy: 21 ± 1 kcal/mol

reactant: C[BH-:3](C)[S+:2]1C(C(F)F)[CH2:1]1
product: C[B:3](C)[S:2]C(C(F)F)[CH3:1]
bonds: broken C1–S2, B3–H4; formed C1–H4
barrier: 42 ± 1 kcal/mol
reaction energy: -44 ± 1 kcal/mol

reactant: C[BH-:3](C)[S+:1]1C[CH:2]1C(F)F
product: C[B:3](C)[S:1]C[CH2:2]C(F)F
bonds: broken S1–C2, B3–H4; formed C2–H4
barrier: 45 ± 1 kcal/mol
reaction energy: -44 ± 1 kcal/mol

reactant: FC(F)C1[CH2:1][S+:2]1[BH-:4]([CH3:3])[CH3:5]
product: FC(F)C([CH3:1])[S:2][BH:4][CH2:5][CH3:3]
bonds: broken C1–S2, C3–B4, C5–H6; formed C1–H6, C3–C5
barrier: 54 ± 1 kcal/mol
reaction energy: -31 ± 1 kcal/mol

reactant: C[BH-](C)[S+]1C[CH:1]1[CH:2](F)[F:3]
product: C[BH-](C)[S+]1C/[C:1]1=[CH:2]\F.[FH:3]
bonds: broken C1–H4, C2–F3; formed F3–H4
barrier: 79 ± 1 kcal/mol
reaction energy: 32 ± 1 kcal/mol

reactant: CN1CC(C[NH2:1])[CH:2]=[C:3]1Cl
product: CN1C[C@@H]2C[NH:1][C@@:3]1(Cl)[CH2:2]2
bonds: broken N1–H4; formed N1–C3, C2–H4
barrier: 65 ± 1 kcal/mol
reaction energy: -6 ± 1 kcal/mol

reactant: CN1C[CH:1]([CH2:2][NH2:3])C=C1Cl
product: CN1C[C:1](=[CH2:2])C=C1Cl.[NH3:3]
bonds: broken C1–H4, C2–N3; formed N3–H4
barrier: 70 ± 1 kcal/mol
reaction energy: 10 ± 1 kcal/mol

reactant: C[N:1]1C(Cl)=[CH:3]C(CN)[CH2:2]1
product: C/[N:1]=C(\Cl)[C@@H:3]1[C@@H](CN)[CH2:2]1
bonds: broken N1–C2; formed C2–C3
barrier: 71 ± 2 kcal/mol
reaction energy: 7 ± 1 kcal/mol

reactant: CN1CC(C[NH2:1])[CH:2]=[C:3]1Cl
product: CN1C[C@@H]2C[NH:1][C@@H:2]2[C@H:3]1Cl
bonds: broken N1–H4; formed N1–C2, C3–H4
barrier: 74 ± 1 kcal/mol
reaction energy: 3 ± 1 kcal/mol

reactant: OCC(Cl)/[CH:2]=C/C([SiH3])=C\[NH2:1]
product: OCC(Cl)[CH2:2]/C=C(/[SiH3])C=[NH:1]
bonds: broken N1–H3; formed C2–H3
barrier: 32 ± 1 kcal/mol
reaction energy: 5 ± 1 kcal/mol

reactant: CC[C:1](C)([OH:2])[CH2:3]SOO
product: CC/[C:1](C)=[CH:3]\SOO.[OH2:2]
bonds: broken C1–O2, C3–H4; formed O2–H4
barrier: 66 ± 1 kcal/mol
reaction energy: 16 ± 1 kcal/mol

reactant: CC[C:1](CSOO)([CH3:2])[OH:3]
product: CC[C:1](CSOO)=[CH2:2].[OH2:3]
bonds: broken C1–O3, C2–H4; formed O3–H4
barrier: 72 ± 1 kcal/mol
reaction energy: 18 ± 1 kcal/mol

reactant: C[CH2:1][C:2](C)(CSOO)[OH:3]
product: C/[CH:1]=[C:2](/C)CSOO.[OH2:3]
bonds: broken C1–H4, C2–O3; formed O3–H4
barrier: 74 ± 1 kcal/mol
reaction energy: 15 ± 1 kcal/mol

reactant: CC[C:1](CSOO)([CH3:2])[OH:3]
product: CC[C:1](CSOO)=[O:3].[CH4:2]
bonds: broken C1–C2, O3–H4; formed C2–H4
barrier: 84 ± 1 kcal/mol
reaction energy: 12 ± 1 kcal/mol

reactant: CC[C:1](C)([OH:2])[CH2:3]SOO
product: CC[C:1](C)=[O:2].OOS[CH3:3]
bonds: broken C1–C3, O2–H4; formed C3–H4
barrier: 89 ± 1 kcal/mol
reaction energy: 13 ± 1 kcal/mol

reactant: CC(=C(S)C=[O:2])[CH3:1]
product: CC(/C(S)=C\[OH:2])=[CH2:1]
bonds: broken C1–H3; formed O2–H3
barrier: 35 ± 1 kcal/mol
reaction energy: 10 ± 1 kcal/mol

reactant: C[C:1](C)=C([SH:2])[CH:3]=[O:4]
product: C[C:1]1(C)C(=[S:2])[CH:3]1[OH:4]
bonds: broken S2–H5; formed C1–C3, O4–H5
barrier: 35 ± 1 kcal/mol
reaction energy: 31 ± 1 kcal/mol

reactant: CC(C)=C([SH:1])[CH:2]=[O:3]
product: CC(C)=C1[S:1][CH:2]1[OH:3]
bonds: broken S1–H4; formed S1–C2, O3–H4
barrier: 36 ± 1 kcal/mol
reaction energy: 16 ± 1 kcal/mol